Calculated barriers for different R in [R]C=COCC=C (loss of propene) (gas phase, no zero-point energy; lowest routes found; from a machine-learned potential)

R = propynyl: C=CCO/C=C/C#CC → C=CC.CC#CC=C=O

barrier, kcal/mol
C=CCO/C=C/[N+](=O)[O-] → C=CC.O=C=C[N+](=O)[O-]: 44.2 ± 0.6
C=CCO/C=C/C(=O)O → C=CC.O=C=CC(=O)O: 44.3 ± 0.4
C=CCO/C=C/B(O)O → C=CC.O=C=CB(O)O: 46.3 ± 0.6
C=CCO/C=C/OC(F)(F)F → C=CC.O=C=COC(F)(F)F: 48.2 ± 0.8
C=CCO/C=C/C(F)(F)F → C=CC.O=C=CC(F)(F)F: 48.3 ± 0.7
C=CCO/C=C/[SiH3] → C=CC.O=C=C[SiH3]: 48.9 ± 0.5
C=CCO/C=C/C#CC → C=CC.CC#CC=C=O: 49.0 ± 0.4
C=CCO/C=C/C1CO1 → C=CC.O=C=CC1CO1: 49.3 ± 0.4
C=CCO/C=C/CC(C)=O → C=CC.CC(=O)CC=C=O: 49.6 ± 0.4
C=CCO/C=C/Cl → C=CC.O=C=CCl: 50.0 ± 0.5
C=CCO/C=C/COC → C=CC.COCC=C=O: 50.9 ± 0.4
C=CCO/C=C/C1CC1 → C=CC.O=C=CC1CC1: 51.0 ± 0.4
C=CCO/C=C/C1CCC1 → C=CC.O=C=CC1CCC1: 51.1 ± 0.4
C=CCOC=C → C=C=O.C=CC: 51.2 ± 0.2
C=CC/C=C/OCC=C → C=CC.C=CCC=C=O: 51.4 ± 0.4
C=CCO/C=C/F → C=CC.O=C=CF: 51.5 ± 0.5
C=CCO/C=C/P(C)C → C=CC.CP(C)C=C=O: 53.2 ± 0.6